Isomers, calculated energies in kcal/mol (electronic energies, gas phase; best shapes found; from a machine-learned potential)

CC1CC(=O)C=C(S)O1  0.0
C=CCC(=O)CC(=O)S  7.2 ± 0.6
C=CCC(=O)CC(O)=S  9.7 ± 0.6
C=C/C=C(/O)CC(=O)S  11.4 ± 0.6

---

CCCC(C)C(=O)CN  0.0
C=C(CCC)C(O)CN  14.6 ± 0.6
CCC[C@]1(C)O[C@@H]1CN  22.4 ± 0.6

---

O=c1ccocc1  0.0
C#C/C(O)=C/C=O  33.0 ± 0.3
C#CC(=O)CC=O  39.0 ± 0.3
C#CC(=O)/C=C/O  39.4 ± 0.3
C=COC=C=C=O  45.9 ± 0.3

---

C[C@H]1NC(=S)O[C@@]1(C)C=O  0.0
C/C(C=O)=C/CNC(=O)S  4.6 ± 0.7
C=C[C@]1(C)OC(=S)N[C@@H]1O  5.7 ± 0.7
C[C@H]1SC(=N)O[C@@]1(C)C=O  5.8 ± 0.7
C=CC(C)(C=O)OC(N)=S  16.4 ± 0.7
C=C[C@]1(C)OC(S)=N[C@@H]1O  16.5 ± 0.7
C=CC(C)(C=O)OC(=N)S  26.8 ± 0.7

---

C=C(Cl)O/C(C)=C1/C=CC1  0.0
C=CC=C=C(C)OC(=C)Cl  3.2 ± 0.7
C[C@]12O[C@@]1(Cl)C[C@@H]1C=C2C1  28.4 ± 0.7
C=C(Cl)OC(C)C1=CC=C1  35.5 ± 0.7

---

COC(=O)CC(=O)[Si](C)(C)C  0.0
COC(=O)/C=C(/O)[Si](C)(C)C  1.0 ± 0.8
COC1(O)CC(=O)[Si](C)(C)C1  11.1 ± 0.8
CO/C(O)=C/C(=O)[Si](C)(C)C  24.2 ± 0.8